Calculated relative energies of isomers, kJ/mol (gas phase, electronic energies; best shapes found; from a machine-learned potential, ±3 kJ/mol)

CCCSC(C)(Br)CC  0
CCCSC(C)(C)CBr  3
CCC[S+](Br)[C-](C)CC  95

CCC(=S)CCl  0
CCC1(Cl)CS1  0
C/C=C(/S)CCl  8
CC/C(S)=C\Cl  10
C=C(CC)SCl  20
SC1(CCl)CC1  35

C[C@](S)(N=O)N1CC[C@H](O)C1  0
C[C@]([S-])([NH+]=O)N1CC[C@H](O)C1  47
CN(CCC=O)C(C)(S)N=O  49

C#C/C=C(/CC)C(CF)OS  0
C#CC[C@]1(CC)SO[C@H]1CF  1
C=C=C/C(CC)=C(\CF)OS  7